Easiest reactions found, calculated (gas phase, electronic energies; products apart; from a machine-learned potential)

From CCC(C(=S)OC)=C(C)C
1. C=C(C)C(=C=S)CC.CO; barrier 2.36 ± 0.03 eV, ΔE 1.35 ± 0.03 eV
2. C=O.CCC(=C=S)C(C)C; barrier 2.86 ± 0.03 eV, ΔE 1.25 ± 0.03 eV
3. CCC1=C(OC)SCC1C; barrier 2.91 ± 0.09 eV, ΔE -0.06 ± 0.03 eV
4. C=C(C)[C@@]1(CC)S[C@@H]1OC; barrier 3.01 ± 0.03 eV, ΔE 0.53 ± 0.03 eV